Isomers, calculated energies in kJ/mol (electronic energies, gas phase; best shapes found; from a machine-learned potential)

O=c1ccoc(B(O)O)c1  0
OB(O)C1=C=C(O)C=CO1  167 ± 3
OB(O)C1=CC(O)=C=CO1  190 ± 3

---

Cc1cc(=O)cco1  0
C=C1C=C(O)C=CO1  84 ± 1
C=C1OC[C@H]2C(=O)[C@@H]12  196 ± 1

---

CCN1[C@@H](C)S[C@H]1CF  0
C/C=[N+](/CC)C([S-])CF  62 ± 3
CC/[N+](=C/CF)C(C)[S-]  96 ± 3

---

C=Cc1cc(=O)cco1  0
C=CC1=CC(=O)C1C=O  101 ± 2
O=C1C=COC2=CCC12  107 ± 2

---

C[C@H]1C[C@@H]1C(F)=S  0
CC(C=C=S)CF  25 ± 2
C=CC/C=C(\F)S  35 ± 2
CC1C/C1=C(\F)S  100 ± 2

---

CC1=C(CF)C(C)OC1=O  0
C[C@H]1C(=O)CC(=O)[C@@H]1CF  20 ± 3
CC(=O)C(CF)C(C)=C=O  113 ± 3
CC(=C=O)/C(CF)=C(\C)O  144 ± 3